Calculated reactions, lowest barriers found (gas phase, no zero-point energy; products apart; ±3 kJ/mol)

# BNSN(C)C(=C=C)SC
→ CSC1=[N+](C)SN[BH-]2CC21: Ea = 141 kJ/mol, energy change -19 kJ/mol
→ BNSN=C.CC#CSC: Ea = 256 kJ/mol, energy change 76 kJ/mol
→ B=N.C=C=C(SC)N(C)S: Ea = 267 kJ/mol, energy change 84 kJ/mol
→ BNSN(C)C(=S)C(=C)C: Ea = 290 kJ/mol, energy change -122 kJ/mol  ([1,3] shift of a group)